Loss of hydrogen bromide, calculated (electronic energies, gas phase; products apart; closed-shell steps only; ±0.6 kcal/mol)

barrier, reaction energy in kcal/mol
C[C@@]1(Br)[C@H](S)C1(N)N → Br.CC(C=S)=C(N)N: 35.7, -13.3
CC(=S)[C@@]1(Cl)O[C@]1(N)Br → Br.CC(=S)C1(Cl)OC1=N: 36.7, 20.2
CC[C@@H](C)[C@]1(Br)NN=C1S → Br.CCC(C)C1=NN=C1S: 45.9, 36.4
C[C@@H]1O[C@@H]1C[C@@H](C)Br → Br.C=CC[C@H]1O[C@H]1C: 54.7, 23.6
C=C1CCOC1(C)CBr → Br.C=C1C=C(C)OCC1: 62.5, 7.7
ONC/C=C/Br → Br.C#CCNO: 71.5, 32.2